Calculated reactions, lowest barriers found (electronic energies, gas phase; products apart)

# CC[C@]1(ON)[SiH2]C[C@@H]1C

| product | barrier (kcal/mol) | reaction energy (kcal/mol) |
|---|---|---|
| CCC1=C(C)C[SiH2]O1.N | 28.5 ± 0.7 | -71.1 ± 0.6 |
| CCC(=O)C(C)C[SiH2]N | 31.9 ± 0.6 | -77.3 ± 0.6 |

* * *

# O=C=C(N=S)P1CC1

| product | barrier (kcal/mol) | reaction energy (kcal/mol) |
|---|---|---|
| O=C1SN=C1P1CC1 | 2.9 ± 2.1 | -14.2 ± 2.1 |
| O=C1CCP2SN=C12 | 23.6 ± 2.1 | -28.9 ± 2.1 |
| O=C=C=NSP1CC1 | 30.0 ± 2.1 | 5.3 ± 2.1 |
| O=C1CCP=C1N=S | 38.5 ± 2.1 | -16.7 ± 2.1 |